Isomers by computed energy, eV (gas phase, no zero-point energy; best shapes found; ±0.03 eV)

CC/C(=C(/O)F)C(C)(F)CO < CC[C@@]1([C@@H](O)F)OC[C@@]1(C)F < CC[C@]1([C@](C)(F)CO)O[C@H]1F
0.00, 0.07, 0.43

---

C=C1CCCN(N)C(C)=N1 < C=C1CC(N(N)CCC)=N1 < C#C/N=C(\C)N(N)CCC < C=C=NC(=C)N(N)CCC < C=C[N-]C(=C)[N+](=N)CCC
0.00, 0.68, 1.13, 1.32, 2.02

---

C/C=N/CC1(N)[BH2-][NH2+]O1 < CC/N=C/C1(N)[BH2-][NH2+]O1 ≈ C[C@@H]1N[C@H]1C(=N)[BH2-][NH2+]O < C[C@@H]1N[C@H]1[C@@]1(N)[BH2-][NH2+]O1 < CC1N/C1=C(/N)[BH2-][NH2+]O
0.00, 0.13, 0.13, 0.38, 0.82

---

O=C/C(CCl)=C(\O)Br < C=C(C(=O)Br)C(O)Cl < C=C(C=O)C(O)(Cl)Br
0.00, 0.02, 0.47

---

CC(CCO)C(N)=O < C[C@@H]1CCO[C@]1(N)O < CC(CCO)C(=N)O
0.00, 0.34, 0.56

---

C=NCCC(O)(F)CC < CCC1(F)CCN1CO < C/C=C(/F)CCNCO
0.00, 0.32, 0.52